Calculated reaction energies (gas phase, no zero-point energy; products apart; ±0.5 kcal/mol)

reaction, reaction energy (kcal/mol)
C/C=C(\N)C#CC(O)S>>CCC(N)=C=C1SC1O,+3.3
C/C=C(\N)C#CC(O)S>>C/C=C(\N)C#CC=S.O,+7.6
C/C=C(\N)C#CC(O)S>>CCC(N)=C=C1OC1S,+19.6
C/C=C(\N)C#CC(O)S>>CC(S)C(N)=C=C=CO,+4.4
C/C=C(\N)C#CC(O)S>>C/C=C(N)/C=C1/SC1O,-14.3
OC#CCCl>>C=C=C=O.Cl,+1.8
OC#CCCl>>C=C=C(O)Cl,-6.2
OC#CCCl>>O=C=CCCl,-31.7
OC#CCCl>>O=C=C=CCl.[H][H],+17.0
OC#CCCl>>OC=C=CCl,-7.7